Lowest calculated barriers found (gas phase, electronic energies; relative to separate molecules; ±0.8 kcal/mol)

{
  "reactant": "CC(=O)C(O)Cl.O=C/C(Cl)=N\\O",
  "reactions_kcal_mol": [
    {
      "product": "C[C@@](O)(O/N=C(/Cl)C=O)[C@H](O)Cl",
      "reaction_energy": -10.2,
      "barrier": 36.9,
      "type": "addition"
    },
    {
      "product": "C/C(OC(Cl)(C=O)NO)=C(/O)Cl",
      "reaction_energy": 7.4,
      "barrier": 40.1,
      "type": "addition"
    },
    {
      "product": "CC(=O)[C@@H](Cl)O[C@H](O)/C(Cl)=N\\O",
      "reaction_energy": -11.0,
      "barrier": 42.3,
      "type": "addition"
    },
    {
      "product": "C[C@@](O)([C@@H](O)Cl)N(O)C(Cl)=C=O",
      "reaction_energy": 6.5,
      "barrier": 51.6,
      "type": "addition"
    }
  ]
}